Addition: 25 computed examples (gas phase, no zero-point energy; relative to separate molecules; closed-shell steps only; machine-learned potential)

barrier, reaction energy in kcal/mol
- C#CC(=C)C#C.C1SCC12CS2 → C#CC(=C)C(=C)[C@H]1SC[C@@]12CS2: 48.5 ± 2.2, -41.2 ± 0.8
- O=CC(O)C=O.OP1CC=C1Cl → O=CC(C=O)O[C@H]1CP(O)[C@@H]1Cl: 57.2 ± 0.8, -13.9 ± 0.8
- CB(O)P.OC=C=C=CP → CB(O)PC(=C\P)/C=C/O: 34.5 ± 2.1, -48.7 ± 0.7
- CC1=CC(=N)O1.O=C(O)C[SiH3] → C=C1OC(=N)C1C(O)(O)C[SiH3]: 39.6 ± 0.8, -4.1 ± 0.8
- C=C(O)CP.C=CC1=COO1 → CC(CC(=O)CP)C1=COO1: 27.4 ± 0.8, -32.8 ± 0.8
- NN1C=CCC1.OC1=NCC1 → NN1CC=C[C@H]1[C@@]1(O)CCN1: 43.8 ± 0.8, -11.2 ± 0.8
- FC1=COCS1.NOC(=O)CO → O=C(CO)ON[C@H]1OCS[C@@H]1F: 48.0 ± 0.9, -33.4 ± 0.8
- CN(N)CBr.FCC#CN=S → CN(CBr)[NH2+]C(=C=N[S-])CF: 6.3 ± 2.2, -17.7 ± 2.1
- CCB/N=C/N.Cn1cccn1 → CCBN(C=N)C1CC=NN1C: 44.0 ± 0.8, +4.8 ± 0.9
- CC1[SiH2]C1=N.N/C=C/ON → CC1=C(NC(N)CON)[SiH2]1: 27.7 ± 0.8, -32.7 ± 0.7
- C=C(F)C(C)F.C=CCC → C=C(F)C(C)(F)CCCC: 89.6 ± 0.8, -26.5 ± 0.7
- CN/C=C\CF.O=C1CCC1=S → CN[C@H](/C=C/F)[C@]1(O)CCC1=S: 32.6 ± 0.9, -12.0 ± 0.8
- C/N=C/C(=N)Cl.C=C=S → C=NC(CC=S)C(=N)Cl: 36.7 ± 0.6, -20.8 ± 0.6
- C/C(N)=C/C=N.C=C(C)NCF → CC(=N)[C@H](C=N)C[C@@H](C)NCF: 54.7 ± 0.9, -8.6 ± 0.8
- N=CCC(F)F.NCCCON → NOCCCNC(N)CC(F)F: 41.7 ± 0.8, -15.8 ± 0.8
- C=CC(N)SN.CC1C=NSC1 → C[C@H]([C@H](N)SN)[C@]1(C)C=NSC1: 75.5 ± 0.8, -24.6 ± 0.8
- C/N=C/CON.COCC(=S)Cl → C=N[C@H](CON)[C@@](S)(Cl)COC: 31.1 ± 0.8, -15.8 ± 0.8
- CC(O)(S)Cl.O=C=NN=S → CC(O)(Cl)SN(S)N=C=O: 36.5 ± 2.1, -12.2 ± 0.7
- C=NP(C)CO.COC1CC1=O → C=NP(C)CO[C@]1(O)C[C@H]1OC: 27.8 ± 0.8, -24.6 ± 0.8
- C#CPCC12N=S1N2.OC1(O)CCC1 → C=C(OC1(O)CCC1)PCC12N=S1N2: 59.8 ± 1.0, -26.3 ± 1.0
- CN1C=C1N=O.F[C@H]1O[C@]1(F)P → CN1C/C1=N\OP[C@@]1(F)O[C@@H]1F: 9.5 ± 2.2, -82.8 ± 0.8
- N=C(N)CCS.NC1=C(F)CC1 → N=C(CCS)N[C@]1(N)CC[C@H]1F: 37.2 ± 0.8, -24.4 ± 0.8
- C=C(S)CNC.Cc1nc[nH]c1N → CNC[C@](C)(S)[C@]1(C)N=CNC1=N: 33.0 ± 0.9, -16.3 ± 0.9
- C=C(N)[SiH3].NC1=CNOC1 → N=C([SiH3])CC1(N)CNOC1: 38.5 ± 0.7, -25.9 ± 0.7
- NC(F)=C=CO.O=C1CSN=C1Cl → N/C(F)=C(/C=O)C1(O)CSN=C1Cl: -2.7 ± 0.9, -46.5 ± 0.9